Computed barriers for different R in [R]CC(=O)F with vinyl alcohol (electronic energies, gas phase; reactants and products apart; lowest routes found; ±0.6 kcal/mol)

R = formyl: C=CO.O=CCC(=O)F → C=COC(=O)CC=O.F

| R | barrier (kcal/mol) | reaction energy (kcal/mol) |
|---|---|---|
| isopropyl | 34.6 | -4.7 |
| methyl | 35.5 | -4.6 |
| methoxy | 33.5 | -4.1 |
| H | 31.4 | -4.7 |
| fluoromethyl | 32.1 | -5.3 |
| methylsulfinyl | 32.2 | -6.5 |
| formyl | 33.3 | -5.8 |